Computed reactions, easiest found (electronic energies, gas phase; relative to separate molecules)

reaction, reaction energy, barrier (kcal/mol)
C=CC=C.CSc1ccccn1 -> C=C[C@H]1C[C@@H]2C=C[C@H]1N=C2SC | -6.3 ± 0.8 | 28.2 ± 0.8
C=CC=C.CSc1ccccn1 -> C=C[C@H]1C[C@]2(SC)C=C[C@H]1C=N2 | 1.4 ± 0.9 | 32.3 ± 0.9
C=CC=C.CSc1ccccn1 -> C/C=C\Cc1ccc(SC)nc1 | -22.7 ± 0.8 | 44.6 ± 2.2
C=CC=C.CSc1ccccn1 -> C=C=CC[C@H]1C=CC=N[C@@H]1SC | 26.4 ± 0.8 | 64.4 ± 0.9
C=CC=C.CSc1ccccn1 -> C=CC(=C)C1(SC)C=CCC=N1 | 15.2 ± 0.8 | 64.8 ± 0.9
Br.NC(=O)c1ccccn1 -> NC(O)(Br)c1ccccn1 | 6.0 ± 0.7 | 9.5 ± 0.7
Br.NC(=O)c1ccccn1 -> NC(=O)C1=NC(Br)C=CC1 | 12.9 ± 0.8 | 37.3 ± 0.8
Br.NC(=O)c1ccccn1 -> NC(=O)C1=NCC=CC1Br | 14.4 ± 0.8 | 41.0 ± 0.7
Br.NC(=O)c1ccccn1 -> NC(=O)[C@H]1C=C[C@H](Br)C=N1 | 16.6 ± 0.8 | 41.7 ± 0.8
Br.NC(=O)c1ccccn1 -> NC(=O)C1=CC(Br)CC=N1 | 11.8 ± 0.8 | 45.8 ± 0.8
Br.NC(=O)c1ccccn1 -> NC(=O)C1(Br)CC=CC=N1 | 15.2 ± 0.8 | 47.3 ± 0.9
CC(=O)c1ccccn1.S -> CC(=O)C1=CC=CC(S)N1 | 6.6 ± 0.8 | 31.0 ± 0.8
CC(=O)c1ccccn1.S -> C/C(O)=C1\N=CC=CC1S | 17.4 ± 0.7 | 31.7 ± 0.8
CC(=O)c1ccccn1.S -> CC(O)(S)c1ccccn1 | -7.9 ± 0.7 | 37.0 ± 0.7
CC(=O)c1ccccn1.S -> CC(=O)[C@H]1C=C[C@H](S)C=N1 | 18.0 ± 0.7 | 50.5 ± 0.8
CC(=O)c1ccccn1.S -> CC(=O)C1=CC(S)CC=N1 | 13.3 ± 0.7 | 59.0 ± 0.8
CC(=O)c1ccccn1.S -> CC(=O)C1(S)CC=CC=N1 | 14.4 ± 0.7 | 59.6 ± 0.8
CC(=O)c1ccccn1.S -> CC(=O)C1=CCC(S)C=N1 | 14.1 ± 0.7 | 63.6 ± 0.7